Isomers by computed energy, kcal/mol (gas phase, no zero-point energy; best shapes found; ±0.5 kcal/mol)

| isomer | energy |
|---|---|
| CO/C=N/CC=S | 0.0 |
| C/N=C(\C=S)OC | 2.2 |
| COC1=NCC1S | 2.3 |
| C=N/C(=C/S)OC | 7.0 |
| CO[C@]12NC[C@H]1S2 | 16.3 |
| CO[C@H]1N2C[C@@]12S | 35.5 |